Isomers by computed energy, eV (gas phase, electronic energies; best shapes found; ±0.016 eV)

C=C1CCC(=O)C1OC  0.00
C=C1CCC(O)=C1OC  0.06
C=C1CC=C(O)C1OC  0.40
CO/C=C(\C)CC=C=O  0.74
C=C1COC(=C)C1OC  0.84
CO[C@@H]1C(=O)[C@@H]2C[C@]12C  0.91
C=C(CC)C(=C=O)OC  1.01

BC(C#N)C(C)C  0.00
B/C=C(C)\N=C\C  0.47
BC=C=NC(C)C  0.53
BCC(C)N=C=C  0.95
BCC1=NC1(C)C  1.49